Ring opening: 22 computed examples (gas phase, electronic energies; closed-shell steps only; machine-learned potential)

reaction energy, barrier in kcal/mol
- N#Cc1ccc(C2=NNCC2)cc1 → C=[NH+][N-]C(=C)c1ccc(C#N)cc1: 39 ± 1, 68 ± 1
- C#CC1=NNCC1 → C#CC(=C)[N-][NH+]=C: 35 ± 1, 67 ± 1
- CC(C)C1=NNCC1 → C=[NH+][N-]C(=C)C(C)C: 38 ± 1, 66 ± 1
- C/C=C1/C(OS)=CN1O → CC=C=C(/C=N/O)OS: -11 ± 1, 22 ± 1
- COC(=O)C1=NNCC1 → C=[NH+][N-]C(=C)C(=O)OC: 35 ± 1, 68 ± 1
- C=C1C[C@@H]2C(C)=C2O[C@@H]1O → C=C1CC=C(C)[C]OC1O: 6 ± 1, 27 ± 1
- C[C@@H]1CCC2=CO[C@]1(S)O2 → CC1CC/C(=C/[O-])OC1=[SH+]: 3 ± 1, 20 ± 1
- CCC1=NNCC1 → C=[NH+][N-]C(=C)CC: 38 ± 1, 66 ± 1
- c1coc(C2=NNCC2)c1 → C=[NH+][N-]C(=C)c1ccco1: 38 ± 1, 67 ± 1
- COc1ccc(C2=NNCC2)cc1 → C=[NH+][N-]C(=C)c1ccc(OC)cc1: 40 ± 1, 68 ± 1
- C=N[C@@]12N[C@]1(C)C2(F)F → C=N[C-]1[NH+]=C(C)C1(F)F: 9 ± 2, 26 ± 2
- CC(=O)CC1=NNCC1 → C=[NH+][N-]C(=C)CC(C)=O: 36 ± 1, 66 ± 1
- O=C(O)C1=NNCC1 → C=[NH+][N-]C(=C)C(=O)O: 36 ± 1, 70 ± 1
- CCC1=NCSCC1 → C=[N+]=C(CC)CC[S-]: 64 ± 2, 66 ± 2
- NCC1=CNC2(N)NCP12 → NCC1=CNC(N)=[NH+]C[P-]1: 20 ± 1, 26 ± 1
- CS(=O)(=O)C1=NNCC1 → C=[NH+][N-]C(=C)S(C)(=O)=O: 33 ± 1, 66 ± 1
- N=C1N=CC1C(=S)SN=O → N=C=N/C=C\C(=S)SN=O: -10 ± 1, 30 ± 1
- OCN1C=C(Br)NC1 → C=[NH+][C-](Br)/C=N\CO: 22 ± 1, 50 ± 1
- ClN1C=CC12C=C2 → Cl/N=C/C=C1C=C1: -17 ± 1, 17 ± 1
- OCCC1=NNCC1 → C=[NH+][N-]C(=C)CCO: 41 ± 1, 70 ± 1
- CC1=C(O)C(N)/C1=N\C#N → CC(=C=NC#N)/C(O)=C/N: 16 ± 1, 33 ± 1
- CC/C([SiH3])=C\C1=NCC1 → C=NC(=C)/C=C(/[SiH3])CC: 0 ± 1, 36 ± 1